Calculated reactions, lowest barriers found (electronic energies, gas phase; products apart; from a machine-learned potential)

From NN/C(C=O)=C\C(N)=O

| product | barrier (kcal/mol) | reaction energy (kcal/mol) | kind |
|---|---|---|---|
| N/N=C(C=O)/C=C(/N)O | 10.9 ± 0.6 | 6.8 ± 0.6 | [1,5] hydrogen shift |
| N=C(O)/C=C(/C=O)NN | 45.4 ± 0.6 | 14.3 ± 0.6 | [1,3] hydrogen shift |
| N=N.NC(=O)C=C=CO | 66.4 ± 0.6 | 49.7 ± 0.6 |  |
| N/N=C(\C=O)CC(N)=O | 69.8 ± 0.7 | -5.3 ± 0.6 |  |

From C=NC(C)C(C)(C)C=O

| product | barrier (kcal/mol) | reaction energy (kcal/mol) | kind |
|---|---|---|---|
| C/C=N/C.C=C(C)C=O | 49.5 ± 0.6 | 17.7 ± 0.6 |  |
| C=CN=C.CC(C)=CO | 56.0 ± 0.6 | 31.2 ± 0.6 |  |
| C/C=N/C.CC(C)=C=O | 64.7 ± 0.6 | 22.1 ± 0.6 |  |
| C=NC(C)=C(C)C.C=O | 65.5 ± 0.6 | 27.6 ± 0.6 | loss of formaldehyde |
| CC1=NCC(O)C1(C)C | 80.4 ± 2.1 | -16.1 ± 0.6 |  |
| C[C@H]1NCC[C@]1(C)C=O | 93.1 ± 0.7 | -11.8 ± 0.6 |  |

From CC1(F)CC=C=C(O)C1

| product | barrier (kcal/mol) | reaction energy (kcal/mol) | kind |
|---|---|---|---|
| CC1(F)CC=CC(=O)C1 | 21.7 ± 0.6 | -51.4 ± 0.6 | [1,3] hydrogen shift |
| CC1=CC(O)=C=CC1.F | 54.7 ± 0.6 | 14.2 ± 0.6 | loss of hydrogen fluoride |
| CC1=CC=C=C(O)C1.F | 59.1 ± 0.6 | 13.3 ± 0.6 | loss of hydrogen fluoride |
| C=C(C)F.C=CC#CO | 60.4 ± 0.6 | 32.0 ± 0.6 | retro-[4+2] cycloaddition |
| C=C1CC=C=C(O)C1.F | 61.9 ± 0.6 | 17.2 ± 0.6 | loss of hydrogen fluoride |
| CC(C)(F)CC=C=C=O | 81.3 ± 0.6 | -11.1 ± 0.6 |  |
| CC1(F)C=CC#CC1.O | 90.7 ± 0.7 | 34.5 ± 0.6 | loss of water |